Calculated reactions (gas phase, no zero-point energy; closed-shell steps only; from a machine-learned potential)

Reactant: NC(=O)c1cccnc1C(F)F
Product: N=C(O)c1cccnc1C(F)F
Barrier: 197 ± 4 kJ/mol

Reactant: NC(=O)c1cccnc1C(F)F
Product: FC(F)c1ccccn1.N=C=O
Barrier: 336 ± 4 kJ/mol

---

Reactant: c1cncc(C2CC2)c1
Product: C=CCc1cccnc1
Barrier: 265 ± 9 kJ/mol

Reactant: c1cncc(C2CC2)c1
Product: C=C/C=C1/C=CC=NC1
Barrier: 358 ± 9 kJ/mol

Reactant: c1cncc(C2CC2)c1
Product: C1=CC2CCC=C1C=N2
Barrier: 370 ± 3 kJ/mol

Reactant: c1cncc(C2CC2)c1
Product: C1=C[C@@]2(C=NC1)[C@@H]1C[C@@H]12
Barrier: 390 ± 3 kJ/mol

---

Reactant: C[Si](C)(C)c1ccccn1
Product: C[Si]1(C)CC12C=CCC=N2
Barrier: 358 ± 3 kJ/mol

Reactant: C[Si](C)(C)c1ccccn1
Product: C=[Si](C)C.c1ccncc1
Barrier: 382 ± 3 kJ/mol

---

Reactant: C=Cc1ccccn1
Product: C1=CC2CC=C2N=C1
Barrier: 254 ± 2 kJ/mol

Reactant: C=Cc1ccccn1
Product: C=C[C@@]12N=C[C@H]3[C@@H]1[C@H]32
Barrier: 398 ± 2 kJ/mol

---

Reactant: [SiH3]c1ncccc1C1CC1
Product: [SiH3]C12CCC=C1C=CC=N2
Barrier: 259 ± 9 kJ/mol

Reactant: [SiH3]c1ncccc1C1CC1
Product: C=CCc1cccnc1[SiH3]
Barrier: 265 ± 9 kJ/mol

Reactant: [SiH3]c1ncccc1C1CC1
Product: C=C/C=C1/C=CC=NC1[SiH3]
Barrier: 338 ± 9 kJ/mol

Reactant: [SiH3]c1ncccc1C1CC1
Product: C1=CN2[SiH2]C2C(C2CC2)=C1
Barrier: 355 ± 3 kJ/mol

Reactant: [SiH3]c1ncccc1C1CC1
Product: [SiH3]C1=NCC=CC1=C1CC1
Barrier: 400 ± 3 kJ/mol

---

Reactant: N#Cc1cccnc1C=[N+]=[N-]
Product: N#Cc1cccn2nncc12
Barrier: 56 ± 3 kJ/mol

Reactant: N#Cc1cccnc1C=[N+]=[N-]
Product: N#CC12C=CC=NC1=CN=N2
Barrier: 187 ± 3 kJ/mol

Reactant: N#Cc1cccnc1C=[N+]=[N-]
Product: [N-]=NC1[N+]#Cc2cccnc21
Barrier: 255 ± 9 kJ/mol